Partners for C=C(C)C(F)(F)F: lowest computed barriers found (electronic energies, gas phase; relative to separate molecules; closed-shell steps only; ±3 kJ/mol)

| partner | products | barrier (kJ/mol) | reaction energy (kJ/mol) |
|---|---|---|---|
| formaldehyde oxide | CC1(C(F)(F)F)CCOO1 | -2 | -278 |
| ozone | CC1(C(F)(F)F)COOO1 | 22 | -229 |
| nitrone | CN1CCC(C)(C(F)(F)F)O1 | 46 | -139 |
| imidazole | C[C@@]1(C(F)(F)F)C[C@@H]2N=C[C@H]1N2 | 115 | -25 |
| N,N-dimethylvinylamine | C=C(CCCN(C)C)C(F)(F)F | 143 | -73 |
| phenol | C[C@@H](C[C@@H]1C=CC=CC1=O)C(F)(F)F | 148 | -24 |
| formic acid | CC(C)(OC=O)C(F)(F)F | 154 | -64 |
| ammonia | CC(CN)C(F)(F)F | 201 | -65 |
| trimethylamine | CN(C)CC(C)(C)C(F)(F)F | 292 | -106 |